Calculated reactions, lowest barriers found (gas phase, no zero-point energy; reactants and products apart; ±0.03 eV)

reaction, barrier, reaction energy (eV)
FCOCS.N/C(Cl)=C(\F)Cl>>F.F/C(Cl)=C(/Cl)NCOCS,2.02,-0.02
FCOCS.N/C(Cl)=C(\F)Cl>>N[C@](Cl)(CF)[C@](F)(Cl)OCS,3.80,-1.20